Loss of ketene, calculated reaction energy and barrier (electronic energies, gas phase; products apart; closed-shell steps only)

(reaction energy, barrier; kJ/mol)
- CC(=O)OCOCOCBr → C=C=O.OCOCOCBr: 153 ± 3, 348 ± 3
- COC(=O)CC(=O)Br → C=C=O.COC(=O)Br: 136 ± 2, 233 ± 2
- CC(=O)OCOCOCS(C)=O → C=C=O.CS(=O)COCOCO: 167 ± 4, 335 ± 4
- C#COC(S)CC → C/C=C/S.C=C=O: -70 ± 2, 128 ± 2
- CC(=O)O/C=C/CC=O → C=C=O.O=CCCC=O: 112 ± 2, 278 ± 2
- CC(=O)N/C=C/C(C=O)c1ccc(C#N)cc1 → C=C=O.N#Cc1ccc(C(C=O)CC=N)cc1: 163 ± 5, 295 ± 5
- C=C(O)CC#CF → C=C=CF.C=C=O: 20 ± 2, 196 ± 2
- C#COC(O)C(Br)=C=O → C=C=O.O=C=C(Br)C=O: -116 ± 3, 66 ± 3
- C#CCOCOCOC(C)=O → C#CCOCOCO.C=C=O: 158 ± 2, 333 ± 2
- CS(=O)(=O)CC(=O)Br → C=C=O.CS(=O)(=O)Br: 103 ± 2, 289 ± 2
- O=C(Br)C[SiH3] → C=C=O.[SiH3]Br: 30 ± 2, 135 ± 2
- O=C(O)CC(=O)Br → C=C=O.O=C(O)Br: 137 ± 2, 238 ± 2